Lowest calculated barriers found (gas phase, no zero-point energy; products apart; from a machine-learned potential, ±3 kJ/mol)

**CSC=C=C(P)C(C)Br**
  Br.C/C=C(\P)C#CSC   barrier 179 kJ/mol, reaction energy 90 kJ/mol  (loss of hydrogen bromide)
  Br.C/C=C(/P)C#CSC   barrier 192 kJ/mol, reaction energy 89 kJ/mol  (loss of hydrogen bromide)
  CS/C=C\C(=P)C(C)Br   barrier 197 kJ/mol, reaction energy -52 kJ/mol  ([1,3] hydrogen shift)
  CS/C=C/C(=P)C(C)Br   barrier 200 kJ/mol, reaction energy -54 kJ/mol  ([1,3] hydrogen shift)
  C#C[C@H](P)[C@H](C)Br.C=S   barrier 206 kJ/mol, reaction energy 140 kJ/mol
  Br.C=CC(P)=C=CSC   barrier 212 kJ/mol, reaction energy 87 kJ/mol  (loss of hydrogen bromide)
  C#CC(=P)C(C)Br.CS   barrier 224 kJ/mol, reaction energy 108 kJ/mol  (loss of methanethiol)
  C/C(C=S)=C(\P)C(C)Br   barrier 312 kJ/mol, reaction energy -58 kJ/mol  ([1,3] shift of a group)

---

**CSC[C]O**
  C=C=O.CS   barrier 79 kJ/mol, reaction energy -117 kJ/mol  (loss of methanethiol)
  CC1(O)CS1   barrier 185 kJ/mol, reaction energy -195 kJ/mol